Lowest calculated barriers found (electronic energies, gas phase; reactants and products apart; closed-shell steps only; from a machine-learned potential)

reaction, barrier, reaction energy (eV)
CN=C=C(O)S.CO/C=C/F>>C/N=C(\C(O)=S)C(CF)OC  0.83 ± 0.03  -2.29 ± 0.03
CN=C=C(O)S.CO/C=C/F>>C/N=C(\C(=O)S)C(CF)OC  1.04 ± 0.03  -2.34 ± 0.03
CN=C=C(O)S.CO/C=C/F>>C/N=C(/C(O)=S)C(F)COC  1.10 ± 0.03  -2.44 ± 0.03
F[C@]1(Cl)[C@@H]2C[C@@H]21.O=C1BNC1=O>>C=C[C@@](F)(Cl)[C@@H]1BNC(=O)C1=O  0.59 ± 0.04  -3.24 ± 0.04
CC1(O)NC(O)(O)C1(C)C>>CC(N)(O)C(C)(C)C(=O)O  1.54 ± 0.03  -0.93 ± 0.03
CC1(O)NC(O)(O)C1(C)C>>CC1(O)NC(=O)C1(C)C.O  1.84 ± 0.03  -0.11 ± 0.03
CC1(O)NC(O)(O)C1(C)C>>CC1(O)N=C(O)C1(C)C.O  2.53 ± 0.03  0.59 ± 0.03
CC1(O)NC(O)(O)C1(C)C>>CC1=NC(O)(O)C1(C)C.O  2.62 ± 0.03  0.67 ± 0.03
CC1(O)NC(O)(O)C1(C)C>>CC(C)C(C)(O)NC(=O)O  3.14 ± 0.03  -1.30 ± 0.03
C#CC(CC)(CC=C)OCO>>C=CCC1(CC)OCOC1=C  2.56 ± 0.02  -1.27 ± 0.02
C#CC(CC)(CC=C)OCO>>C#CC1(CC)CCCOCO1  3.07 ± 0.02  -0.45 ± 0.02
C#CC(CC)(CC=C)OCO>>C=CCC1(CC)C=COCO1  3.39 ± 0.02  -1.29 ± 0.02
C=C=C1NNS1.N=CC(N)(O)F>>N=CC(N)(F)OC/C=C1/NNS1  2.26 ± 0.04  -1.30 ± 0.04
CS/C(C)=C\O.S=c1cnoo1>>CS[C@@](C)(C=O)[C@@H]1NOOC1=S  1.41 ± 0.04  0.11 ± 0.04
CS/C(C)=C\O.S=c1cnoo1>>C=C(SC)[C@@H](O)[C@]1(S)C=NOO1  1.51 ± 0.04  0.05 ± 0.04
CS/C(C)=C\O.S=c1cnoo1>>CS[C@@](C)(C=O)S[C@H]1C=NOO1  1.65 ± 0.04  -0.30 ± 0.04
CCC(CN)C(=C=C=S)C#N>>C=N.CC/C=C(\C#N)C=C=S  1.76 ± 0.03  0.38 ± 0.03
CC#C[C@@](C)(Cl)[C@H]1CN1>>[CH2-]/[NH+]=C/C(C)(Cl)C#CC  2.03 ± 0.03  0.84 ± 0.03
CC#C[C@@](C)(Cl)[C@H]1CN1>>C=C(C#CC)C1CN1.Cl  2.09 ± 0.03  0.71 ± 0.03
CC#C[C@@](C)(Cl)[C@H]1CN1>>C1=NC1.CC=C=C(C)Cl  2.54 ± 0.03  1.53 ± 0.03